Addition: 10 computed examples (gas phase, electronic energies; relative to separate molecules; closed-shell steps only; from a machine-learned potential)

(barrier, reaction energy; kJ/mol)
C=CB(O)O.O | OCCB(O)O | 220 ± 2 | -49 ± 2
Br.C=CCO | CC(Br)CO | 110 ± 2 | -106 ± 2
C=Cc1ccc(Cl)cc1.C=P | C=PC/C=C1/C=CC(Cl)=CC1 | 144 ± 9 | 10 ± 3
C=CC1CCC1.C=CO | C=COCCC1CCC1 | 241 ± 2 | -69 ± 2
C=C.O | CCO | 238 ± 1 | -59 ± 1
CNCC(=N)F.CON(C)PC | CNCC(N)(F)CN(OC)PC | 307 ± 4 | -76 ± 4
C=CP(C)C.F | CC(F)P(C)C | 171 ± 2 | -58 ± 2
C=CO.C=COC(F)(F)F | C=COCCOC(F)(F)F | 244 ± 3 | -66 ± 3
C=Cc1ccc(C(F)(F)F)cc1.F | C=CC1=CC=C(C(F)(F)F)CC1F | 268 ± 4 | 71 ± 4
C=CCC(=O)O.c1c[nH]cn1 | C[C@@H](CC(=O)O)[C@H]1C=NC=N1 | 200 ± 3 | -47 ± 3